Calculated barriers (gas phase, electronic energies; relative to separate molecules; closed-shell steps only)

**C/C=C1\OC(=C=N)CPC1C**
- C=C[C@@]12O[C@]1(C=N)CP[C@H]2C: barrier 185 ± 3 kJ/mol
- C=C(C=N)O/C(=C\C)C(C)=P: barrier 232 ± 3 kJ/mol
- C/C=C1\O[C@@]2(C=N2)CP[C@@H]1C: barrier 270 ± 3 kJ/mol

* * *

**CC/C=C(\N=O)C(C)Br**
- C/C=C\C(=N/O)C(C)Br: barrier 101 ± 3 kJ/mol
- C/C=C/C(=[NH+]/[O-])C(C)Br: barrier 139 ± 3 kJ/mol
- CC[C@@H]1ON=C1[C@@H](C)Br: barrier 153 ± 3 kJ/mol
- CC(Br)/C(=N/O)C1CC1: barrier 218 ± 3 kJ/mol
- CC(Br)C1=NOCCC1: barrier 297 ± 3 kJ/mol

* * *

**CC/C(Br)=C\C#N**
- C/C=C(\Br)C=C=N: barrier 272 ± 2 kJ/mol
- C/C=C(/Br)C=C=N: barrier 291 ± 2 kJ/mol
- Br.CCC#CC#N: barrier 306 ± 2 kJ/mol
- CC(Br)/C=C\C#N: barrier 309 ± 9 kJ/mol
- Br.CC=C=CC#N: barrier 313 ± 2 kJ/mol
- C=C(Br)C=C=NC: barrier 343 ± 9 kJ/mol
- N=C1C=C(Br)CC1: barrier 395 ± 2 kJ/mol
- CCC(Br)=C=C=N: barrier 450 ± 2 kJ/mol

* * *

**C[C@@H]1C[C@H]1[C@H](C)ON**
- C=C[C@@H]1C[C@H]1C.NO: barrier 271 ± 2 kJ/mol

* * *

**CN1CSC(=O)C1**
- C=NC.S=C1CO1: barrier 277 ± 2 kJ/mol
- CN(C=C=O)CS: barrier 312 ± 2 kJ/mol
- CN1C=C(O)SC1: barrier 319 ± 2 kJ/mol
- CN(C=S)CC=O: barrier 324 ± 2 kJ/mol
- C=NCC.O=C=S: barrier 390 ± 2 kJ/mol

* * *

**CC[C@@H]1N[C@@H]1Br**
- Br.CCC1C=N1: barrier 183 ± 2 kJ/mol
- CCC(Br)C=N: barrier 195 ± 2 kJ/mol

* * *

**C=CCS(=O)(=O)Cl.[CH2-][S+](C)C**
- C=CC=S(=O)([O-])Cl.C[S+](C)C: barrier 36 ± 3 kJ/mol

* * *

**CC#C/C(=N/O)NO**
- CC#CC(=N)N=O.O: barrier 150 ± 2 kJ/mol
- CC#C/C(NO)=[NH+]/[O-]: barrier 177 ± 2 kJ/mol
- C=C=C=C(NO)NO: barrier 264 ± 2 kJ/mol
- CC#CC(N=O)NO: barrier 291 ± 2 kJ/mol

* * *

**CCC1NC1=O.NC1(Cl)C=CC1**
- CC[C@@H](N)C(=O)N[C@]1(Cl)C=CC1: barrier 83 ± 4 kJ/mol
- CC[C@@H]1N[C@@]1(O)N[C@@]1(Cl)C=CC1: barrier 105 ± 4 kJ/mol
- CC[C@@H]1N=C1O[C@H]1C[C@@](N)(Cl)C1: barrier 162 ± 4 kJ/mol
- CC[C@@H]1N[C@@]1(O)[C@@H]1C=C[C@]1(N)Cl: barrier 163 ± 4 kJ/mol

* * *

**N=C=C=CCl.O=C1C2CN12**
- [O-]C1=NCC1[NH+]=C=C=CCl: barrier 42 ± 3 kJ/mol

* * *

**CNC(S)CO.C[C@@]12O[C@@H]1C2=S**
- C[NH2+][C@H](CO)S[C@]1(C)OC=C1[S-]: barrier 71 ± 4 kJ/mol

* * *

**BN(C)C#COC**
- COC1[BH-]2C1=[N+]2C: barrier 194 ± 2 kJ/mol
- BN(C)C(C)=C=O: barrier 195 ± 9 kJ/mol
- BN=C=C(C)OC: barrier 315 ± 9 kJ/mol